Calculated reactions (gas phase, electronic energies; relative to separate molecules; closed-shell steps only)

From CC(C)C(C)(P)CO
→ CC(=P)CO.CCC: activation energy 85 ± 1 kcal/mol
→ CC(=P)C(C)C.CO: activation energy 85 ± 1 kcal/mol  (loss of methanol)
→ C=O.CC(C)C(C)P: activation energy 89 ± 1 kcal/mol  (loss of formaldehyde)
→ C=CC.CC(P)CO: activation energy 105 ± 1 kcal/mol  (loss of propene)

* * *

From COC(=O)C1=C(Cl)CNNC1
→ CO/C([O-])=C1/C[NH2+]NC=C1Cl: activation energy 59 ± 1 kcal/mol  (hydrogen shift)
→ C=C(C(=O)OC)C(Cl)CN=N: activation energy 67 ± 1 kcal/mol
→ COC(=O)/C(CN=N)=C(/C)Cl: activation energy 67 ± 2 kcal/mol
→ COC(=O)/C(C=N)=C(\Cl)CN: activation energy 68 ± 1 kcal/mol
→ C=NNC/C(Cl)=C/C(=O)OC: activation energy 81 ± 1 kcal/mol
→ COC(=O)C1=C=CNNC1.Cl: activation energy 92 ± 1 kcal/mol  (loss of hydrogen chloride)
→ C=NNC/C(=C/Cl)C(=O)OC: activation energy 111 ± 1 kcal/mol

* * *

From C=C(C)C1(F)CCN1
→ C=C(C)C1=NCC1.F: activation energy 41 ± 1 kcal/mol  (loss of hydrogen fluoride)
→ C=C(C)C1=CCN1.F: activation energy 45 ± 1 kcal/mol  (loss of hydrogen fluoride)
→ C=C.C=C(C)C(=N)F: activation energy 58 ± 2 kcal/mol  (retro-[2+2] cycloaddition)
→ CC1=C(F)CCNC1: activation energy 63 ± 2 kcal/mol  ([1,3] shift of a group)
→ CC1(C)N2CCC21F: activation energy 72 ± 1 kcal/mol
→ C=C(C)C(=N)CCF: activation energy 81 ± 1 kcal/mol

* * *

From C[C@@H]1[C@@H]2CN2[C@@]1(N)CO
→ C[C@H]([C@@H]1CN1)[C@]1(N)CO1: activation energy 46 ± 1 kcal/mol
→ C/C=C\C/N=C(/N)CO: activation energy 47 ± 1 kcal/mol
→ C/C=C(\N)CO.C1=NC1: activation energy 63 ± 1 kcal/mol  (retro-[2+2] cycloaddition)
→ C[C@H]1C(CO)=N[C@H]1CN: activation energy 63 ± 1 kcal/mol
→ CCC1CN1C(=N)CO: activation energy 85 ± 1 kcal/mol

* * *

From CN1[C@@H](Br)[C@@]12O/C2=N\O
→ C[N+]1=C(/C([O-])=N/O)C1Br: activation energy 9 ± 1 kcal/mol  (ring opening)

* * *

From CCC#CC1(O)CCOC1
→ CCC1=C=C(O)CCOC1: activation energy 72 ± 2 kcal/mol  ([1,3] shift of a group)
→ C#CCC.O=C1CCOC1: activation energy 80 ± 1 kcal/mol
→ C=CC(O)(C#CCC)CO: activation energy 82 ± 1 kcal/mol
→ CCC#CC(=O)COCC: activation energy 86 ± 1 kcal/mol

* * *

From C=CC1CCSCO1
→ C/C=C/CCSC=O: activation energy 56 ± 1 kcal/mol
→ C=C/C=C/CSCO: activation energy 75 ± 1 kcal/mol
→ C=CC(CC)OC=S: activation energy 76 ± 2 kcal/mol
→ C=C/C=C\CSCO: activation energy 76 ± 1 kcal/mol
→ C=C=CCCSCO: activation energy 82 ± 1 kcal/mol
→ C=CC(=O)CCSC: activation energy 82 ± 2 kcal/mol
→ C=C[C@@H]1C[C@H](S)CO1: activation energy 101 ± 2 kcal/mol
→ C1O[C@@H]2CC[C@@H](C2)S1: activation energy 102 ± 1 kcal/mol
→ C[C@@H]1[C@@H]2C[C@H]1OCS2: activation energy 103 ± 1 kcal/mol

* * *

From C=C(C)[C@@H]1[C@H](CC)OP1F
→ C=C(C)/C=C\CC.O=PF: activation energy 33 ± 1 kcal/mol  (retro-[2+2] cycloaddition)
→ C/C=C/OP(F)C=C(C)C: activation energy 53 ± 1 kcal/mol
→ C=C(C)/C=P\F.CCC=O: activation energy 56 ± 1 kcal/mol  (retro-[2+2] cycloaddition)

* * *

From C1OC2=C(C2)O1.CN/C=C\S
→ C/N=C/[C@@H](S)[C@]12C[C@H]1OCO2: activation energy 3 ± 1 kcal/mol  (addition)

* * *

From CC(O)N1CCNC1
→ C1CNCN1.CC=O: activation energy 39 ± 1 kcal/mol  (loss of acetaldehyde)
→ C=CN1CCNC1.O: activation energy 51 ± 1 kcal/mol  (loss of water)
→ C=NCCNC(C)O: activation energy 64 ± 1 kcal/mol
→ C.O=CN1CCNC1: activation energy 75 ± 1 kcal/mol  (loss of methane)
→ C=NCN(C)C(C)O: activation energy 104 ± 1 kcal/mol

* * *

From C[SiH2]C1=C(C)C1
→ CC#CC[SiH2]C: activation energy 43 ± 1 kcal/mol
→ C[SiH]=C=C(C)C: activation energy 64 ± 2 kcal/mol
→ C.CC1=CC1=[SiH2]: activation energy 98 ± 1 kcal/mol  (loss of methane)

* * *

From NC/C=C/CF.NC/N=C1\SC1=O
→ NCC(CCF)NC/N=C1\SC1=O: activation energy 50 ± 1 kcal/mol  (addition)